Isomers by computed energy, kcal/mol (gas phase, no zero-point energy; best shapes found; machine-learned potential, ±0.6 kcal/mol)

C=C1CCC(=O)N1  0.0
N=C1CCC(=O)C1  12.6
C=C1CC=C(O)N1  27.4
C=C(N)CC=C=O  35.3
N[C@]12CC(=O)[C@H]1C2  43.9
C#COCC(=C)N  76.1

---

CC(O)P(C=O)C=O  0.0
O=CCC(O)/P=C\O  0.8
O=CCC(O)PC=O  1.4
O=CP1[C@@H](O)C[C@H]1O  7.0
O=CCC(O)/P=C/O  7.8
O/C=P\C(O)/C=C/O  12.3

---

C=N[C@@H](CC=O)C[Si@@H](C)F  0.0
C=N[C@H]1C[C@@H](F)O[Si@H](C)C1  5.6
C=[N+]1[C@@H](CCF)C[Si@@]1(C)[O-]  16.4
C=C(F)O[SiH](C)C/C=N/C  20.1
C=N[C@@H](/C=C/F)C[Si@@H](C)O  22.9

---

C/C=C(/C=S)C(F)=C=O  0.0
CCC(=C=S)C(F)=C=O  3.6
CC1C(=S)/C1=C(\F)C=O  12.8

---

C=CC(=C)CC(=N)F  0.0
C=C=C(C)CC(=N)F  12.2
C=C1CC(N)(F)C1=C  12.9
NC1(F)CC2=C1CC2  52.0

---

Cc1cc(=N)ocn1  0.0
C/C(C#CN)=N/C=O  38.1
CC1=C=C(N)OC=N1  43.6